Easiest reactions found, calculated (gas phase, no zero-point energy; products apart; from a machine-learned potential, ±0.7 kcal/mol)

**COOC(C)=C=O**
- C=O.CC(=O)C=O: Ea = 2 kcal/mol, reaction energy -61 kcal/mol  (loss of formaldehyde)

* * *

**C=C=C(C(C)O)N(S)NC**
- C=C/C(C(C)O)=[N+](\[S-])NC: Ea = 19 kcal/mol, reaction energy -19 kcal/mol  ([1,4] hydrogen shift)
- C=C=C(C(C)O)N([S-])[NH2+]C: Ea = 32 kcal/mol, reaction energy 17 kcal/mol  ([1,3] hydrogen shift)
- C=C/C(=N/S)C(C)O.C=N: Ea = 42 kcal/mol, reaction energy -20 kcal/mol
- CC(O)C#CC[NH+](C)[N-]S: Ea = 47 kcal/mol, reaction energy 29 kcal/mol  ([2,3] sigmatropic shift)
- CC#CN(S)NC.CC=O: Ea = 53 kcal/mol, reaction energy 22 kcal/mol  (loss of acetaldehyde)
- C=C=CN(S)NC.CC=O: Ea = 70 kcal/mol, reaction energy 18 kcal/mol  (loss of acetaldehyde)

* * *

**N=C(CS)[C@]12C[C@@]1(S)O2**
- N/C(CS)=C1\CC(=S)O1: Ea = 11 kcal/mol, reaction energy -45 kcal/mol
- C=C(C(=N)CS)C(=O)S: Ea = 18 kcal/mol, reaction energy -60 kcal/mol
- C=C(S)C(=O)C(=N)CS: Ea = 25 kcal/mol, reaction energy -55 kcal/mol

* * *

**C[C@H](F)[C@@H](N)[C@@H](N)S**
- C[C@H](F)[C@@H](N)[C@@H]([NH3+])[S-]: Ea = 33 kcal/mol, reaction energy 15 kcal/mol  ([1,3] hydrogen shift)
- C[C@H](F)[C@@H](N)C=N.S: Ea = 47 kcal/mol, reaction energy 18 kcal/mol  (loss of hydrogen sulfide)
- C=C[C@@H](N)[C@@H](N)S.F: Ea = 62 kcal/mol, reaction energy 18 kcal/mol  (loss of hydrogen fluoride)
- CC(F)/C(N)=C/S.N: Ea = 72 kcal/mol, reaction energy 10 kcal/mol  (loss of ammonia)